Calculated relative energies of isomers, kJ/mol (gas phase, electronic energies; best shapes found; ±2 kJ/mol)

| isomer | energy |
|---|---|
| NSN1CCCN=C1Cl | 0 |
| C=NC1(Cl)CCN1SN | 106 |
| NC/N=C(/Cl)CCN=S | 143 |

| isomer | energy |
|---|---|
| C[C@H]1OC(=O)[C@@H]2SC[C@H]1C2=S | 0 |
| C=C[C@H]1CS[C@@H](C(=O)O)C1=S | 35 |
| CC(=O)[C@H]1CS[C@@H](C=O)C1=S | 59 |
| C=COC(=O)C1SCC=C1S | 71 |
| C[C@H]1OC(O)=C2SC[C@H]1C2=S | 179 |
| C[C@H]1OC(=O)[C@@H]2SCC1=C2S | 203 |

| isomer | energy |
|---|---|
| CC(=O)/C(C)=C(/O)CCl | 0 |
| CO/C(C)=C\C(=O)CCl | 68 |
| COC(C)=C=C(O)CCl | 161 |

| isomer | energy |
|---|---|
| CB1NNCN1C#N | 0 |
| CB1N=C=NCNN1 | 71 |
| C=[NH+]N/[B-](C)=N\C#N | 116 |
| [C]1NCB2NNCN12 | 145 |

| isomer | energy |
|---|---|
| CS(=O)Cc1ccc(C(F)(F)F)cc1 | 0 |
| [CH2-][S+](O)Cc1ccc(C(F)(F)F)cc1 | 123 |
| C=C1C=CC(C(F)(F)F)=CC1OSC | 146 |

| isomer | energy |
|---|---|
| C=CC(=N)C(N)=S | 0 |
| C=C=C(N)C(N)=S | 64 |
| C=C=C([NH-])C(=[NH2+])S | 250 |
| C=C=C1NC1(N)S | 251 |

| isomer | energy |
|---|---|
| CC1CSCC1=O | 0 |
| CCC1SCC1=O | 57 |
| CCC(=S)C(C)=O | 58 |
| C/C=C\SCC=O | 99 |
| CCC1=C(O)CS1 | 116 |
| CCC1SC=C1O | 121 |

| isomer | energy |
|---|---|
| C=C1CNC(=O)N1N | 0 |
| NNC1=NCC=CO1 | 98 |
| C#CCNC(=O)NN | 143 |
| C#CCN/C(O)=N\N | 199 |
| C=C=COC(=N)NN | 232 |
| C#CC/N=C(\[O-])[NH2+]N | 272 |
| C#CCNC1(O)NN1 | 293 |

| isomer | energy |
|---|---|
| N=C(O)C(Cl)OC=O | 0 |
| N=C(OC=O)C(O)Cl | 7 |
| N=C1O[C@H](O)O[C@H]1Cl | 7 |
| N/C(OC=O)=C(/O)Cl | 48 |

| isomer | energy |
|---|---|
| C/C=C(/C)N(C)C=S | 0 |
| C=C1C(C)SCN1C | 5 |
| C=C1CCSCN1C | 9 |
| C=CC(=C)N(C)CS | 78 |
| [CH2-][N+]1=C(C)C(C)SC1 | 117 |
| CC1C/C1=[N+](\C)C[S-] | 230 |